Calculated relative energies of isomers, kcal/mol (gas phase, no zero-point energy; best shapes found; machine-learned potential)

| isomer | energy |
|---|---|
| CCC1(C)CNSC1 | 0.0 |
| CCC(C)(C=S)CN | 6.9 ± 0.6 |
| C=NSCC(C)CC | 12.8 ± 0.6 |

| isomer | energy |
|---|---|
| C=C([O-])C(C)O | 0.0 |
| CC(=O)C(C)[O-] | 9.9 ± 0.2 |
| C=CC(C)([O-])O | 14.1 ± 0.2 |
| C/C([O-])=C(/C)O | 14.8 ± 0.2 |
| [CH2-]C(O)C(C)=O | 31.5 ± 0.3 |
| C[CH-]OC(C)=O | 35.4 ± 0.2 |
| COC(C)[C-]=O | 49.9 ± 0.2 |

| isomer | energy |
|---|---|
| CC1(O)CNCCO1 | 0.0 |
| CC1(CN)OCCO1 | 7.5 ± 0.6 |
| C=COC(C)(O)CN | 15.4 ± 0.6 |
| C/C(=C/N)OCCO | 18.2 ± 0.6 |
| C=C(CN)OCCO | 22.5 ± 0.6 |

| isomer | energy |
|---|---|
| CCN(CN(O)C=O)C(C)=O | 0.0 |
| C=C(O)N(CC)CN(O)C=O | 28.0 ± 0.8 |
| C=C1OC(O)N(O)CN1CC | 35.8 ± 0.8 |